Isomers, calculated energies in kcal/mol (electronic energies, gas phase; best shapes found; ±0.5 kcal/mol)

N[SiH2]C1(N)CCOC1 < COCCC(=N)[SiH2]N < CCOCC(=N)[SiH2]N
0.0, 10.5, 10.9

CCC(C)(F)C=N < C=C(N)C(F)CC < CC[C@@]1(F)C[C@@H]1N
0.0, 2.0, 17.0